Calculated reactions, lowest barriers found (gas phase, electronic energies; reactants and products apart; ±0.4 kcal/mol)

Start: C=CC(=O)CC(=O)OC.O

| product | barrier (kcal/mol) | reaction energy (kcal/mol) | kind |
|---|---|---|---|
| COC(=O)C/C(O)=C/CO | 24.8 | -4.9 | addition |
| C=CC(O)(O)CC(=O)OC | 42.4 | -8.1 | addition |
| COC(=O)CC(=O)C(C)O | 58.5 | -16.4 | addition |

Start: C#CCC(=O)C=C.O

| product | barrier (kcal/mol) | reaction energy (kcal/mol) | kind |
|---|---|---|---|
| C#CC/C(O)=C/CO | 29.1 | -4.4 | addition |
| C#CCC(O)(O)C=C | 38.6 | -8.3 | addition |
| C#CCC(=O)CCO | 43.3 | -13.9 | addition |
| C=CC(=O)CC(=C)O | 48.1 | -32.6 | addition |
| C=CC(=O)C/C=C/O | 53.3 | -27.8 | addition |
| C#CC.C=CC(=O)O | 67.1 | -11.6 |  |

Start: CC(=O)/C=C/CC(C)=O.O

| product | barrier (kcal/mol) | reaction energy (kcal/mol) | kind |
|---|---|---|---|
| CC(=O)CC(O)/C=C(/C)O | 30.5 | -2.7 | addition |
| CC(=O)/C=C/CC(C)(O)O | 37.9 | -9.9 | addition |
| CC(=O)CC(O)CC(C)=O | 54.7 | -15.4 | addition |
| CC(=O)CCC(O)C(C)=O | 58.6 | -15.4 | addition |